Computed reactions, easiest found (gas phase, electronic energies; reactants and products apart; closed-shell steps only; from a machine-learned potential)

**C=C1CC1(C)SN**
- CC1=C(CSN)C1: energy change +50 ± 2 kJ/mol, activation energy 199 ± 3 kJ/mol  ([1,3] shift of a group)
- C=C(N)CC(C)=S: energy change -131 ± 2 kJ/mol, activation energy 216 ± 2 kJ/mol

**NOCNO**
- NOC[NH2+][O-]: energy change +89 ± 1 kJ/mol, activation energy 210 ± 1 kJ/mol  ([1,2] hydrogen shift)
- N=CON.O: energy change -137 ± 1 kJ/mol, activation energy 275 ± 2 kJ/mol  (loss of water)

**FC1NC=C1Cl.O=CC(F)CO**
- OC[C@@H](F)[C@@H](O)[C@]1(Cl)C=N[C@@H]1F: energy change -116 ± 4 kJ/mol, activation energy 73 ± 4 kJ/mol  (addition)
- OC/C(F)=C\O[C@@]1(Cl)CN[C@H]1F: energy change -67 ± 4 kJ/mol, activation energy 162 ± 4 kJ/mol  (addition)
- O=C[C@@H](F)CO[C@H]1N[C@@H](F)[C@@H]1Cl: energy change -123 ± 4 kJ/mol, activation energy 169 ± 4 kJ/mol  (addition)

**CCC(C)C(=S)C(C)(C)F**
- C/C=C(\S)C(C)(C)F.C=C: energy change +120 ± 3 kJ/mol, activation energy 205 ± 3 kJ/mol  (loss of ethylene)
- C/C=C\C.CC(C)(F)C=S: energy change +115 ± 3 kJ/mol, activation energy 227 ± 3 kJ/mol
- C=C(C)C(=S)C(C)CC.F: energy change +58 ± 3 kJ/mol, activation energy 244 ± 3 kJ/mol  (loss of hydrogen fluoride)